Calculated relative energies of isomers, kcal/mol (gas phase, no zero-point energy; best shapes found; machine-learned potential, ±0.6 kcal/mol)

| isomer | energy |
|---|---|
| O=C=N/C=C1\SC1=C=O | 0 |
| O=C=NC#CSC#CO | 35 |
| O=C=NC#C[S+]=C=C[O-] | 47 |
| [O-]C1=NC#C[S+]=C=C1O | 57 |